Computed reactions and their energies (gas phase, no zero-point energy; products apart; closed-shell steps only; from a machine-learned potential, ±1.8 kJ/mol)

Start: C=C(N)B(CC)C(C)=O
* C=C(N)[B-](C)(C#[O+])CC, energy change -22 kJ/mol  ([1,2] shift of a group)
* C=C1O[B-]1(CC)C(C)=[NH2+], energy change +27 kJ/mol
* C=C1NC(C)(O)B1CC, energy change +80 kJ/mol
* C=C(N)B(CC)C(=C)O, energy change +19 kJ/mol  ([1,3] hydrogen shift)
* CCB(C(C)=N)C(C)=O, energy change +14 kJ/mol  ([1,3] hydrogen shift)

* * *

Start: CS(=O)(=O)[C@H]1C[C@H]1O
* CS(=O)(O)=CCC=O, energy change +110 kJ/mol
* C=CC=O.CS(=O)O, energy change +51 kJ/mol
* C=S(=O)(O)C1CC1O, energy change +205 kJ/mol  ([1,3] hydrogen shift)
* CS(=O)(O)=C1CC1O, energy change +231 kJ/mol  ([1,3] hydrogen shift)

* * *

Start: N[C@H](F)[C@H]1C[C@H]1O
* F.N=C[C@H]1C[C@H]1O, energy change +71 kJ/mol  (loss of hydrogen fluoride)
* F.N/C=C1/CC1O, energy change +125 kJ/mol  (loss of hydrogen fluoride)
* C=C(CO)C(N)F, energy change -23 kJ/mol
* C[C@@H](C=O)[C@H](N)F, energy change -74 kJ/mol

* * *

Start: COCCN
* C=CN.CO, energy change +52 kJ/mol  (loss of methanol)
* C=COC.N, energy change +46 kJ/mol  (loss of ammonia)
* CNCCO, energy change -17 kJ/mol
* C=N.COC, energy change +104 kJ/mol
* C1CN1.CO, energy change +123 kJ/mol  (loss of methanol)
* C.NCC=O, energy change -4 kJ/mol  (loss of methane)
* C.N=CCO, energy change +12 kJ/mol  (loss of methane)
* C=O.CCN, energy change +40 kJ/mol  (loss of formaldehyde)
* C=N.[CH2-][OH+]C, energy change +456 kJ/mol
* C=[O+][CH2-].CN, energy change +316 kJ/mol  (loss of methylamine)
* CO/C=C\N.[H][H], energy change +130 kJ/mol  (loss of hydrogen)
* COCC=N.[H][H], energy change +133 kJ/mol  (loss of hydrogen)
* COC(C)N, energy change -33 kJ/mol